Calculated reactions and barriers (gas phase, no zero-point energy; products apart, ions in contact)

CC(C)(C)C([CH:1]=[OH+])[C:3](=O)[CH3:2]>>CC(C)(C)[C@@H]([C@@H:1](O)[CH3:2])[C:3]#[O+]
broken C2–C3; formed C1–C2
Ea = 47 ± 1 kcal/mol; ΔE = -10 ± 1 kcal/mol

CN[CH:1](C(C)(C)CN)[Cl:2]>>C/[NH+]=[CH:1]/C(C)(C)CN.[Cl-:2]
broken C1–Cl2
Ea = 19 ± 1 kcal/mol; ΔE = +8 ± 1 kcal/mol

CNC(Cl)[C:1](C)(C)[CH2:2][NH2:3]>>CNC(Cl)[CH:1](C)C.[CH2:2]=[NH:3]
broken C1–C2, N3–H4; formed C1–H4
Ea = 104 ± 1 kcal/mol; ΔE = +24 ± 1 kcal/mol

CN[CH:1](Cl)[C:2](C)(CN)[CH3:3]>>CN[CH2:1]Cl.C[C:2](CN)=[CH2:3]
broken C1–C2, C3–H4; formed C1–H4
Ea = 111 ± 1 kcal/mol; ΔE = +27 ± 1 kcal/mol

OC(=S)[B-:4]12C(C[CH:2]1[CH3:1])[SH+:3]2>>OC(=S)[BH:4]C(C[CH:2]=[CH2:1])[SH:3]
broken C1–H5, C2–B4, S3–B4; formed B4–H5
Ea = 25 ± 1 kcal/mol; ΔE = +14 ± 1 kcal/mol

CC1C[CH:1]2[SH+:2][B-:3]12C(O)=S>>CC(C[CH:1]=[S:2])[BH:3]C(O)=S
broken C1–B3, S2–B3, S2–H4; formed B3–H4
Ea = 25 ± 1 kcal/mol; ΔE = +8 ± 1 kcal/mol

CC1CC2[SH+][B-]12C([OH:1])=[S:2]>>CC1CC2[SH+][B-]12C(=[O:1])[SH:2]
broken O1–H3; formed S2–H3
Ea = 28 ± 1 kcal/mol; ΔE = -1 ± 1 kcal/mol

CC1CC2[B-]1([C:2](=S)[OH:3])[SH+:1]2>>CC1CC2[B-]1([C:2]#[S+])[S:1]2.[OH2:3]
broken S1–H4, C2–O3; formed O3–H4
Ea = 30 ± 1 kcal/mol; ΔE = +20 ± 1 kcal/mol

CC1CC2[SH+:1][B-:2]12[C:3](O)=[S:4]>>CC1CC2[S:1][B-:2]12/[S+:4]=[CH:3]/O
broken S1–H5, B2–C3; formed B2–S4, C3–H5
Ea = 45 ± 1 kcal/mol; ΔE = +11 ± 1 kcal/mol

C[C:1](C)=C(N)[O:2][CH:3](C)[CH3:4]>>C[CH:1](C)C(N)=[O:2].C[CH:3]=[CH2:4]
broken O2–C3, C4–H5; formed C1–H5
Ea = 37 ± 1 kcal/mol; ΔE = -6 ± 1 kcal/mol

CC(C)OC(=[C:1](C)C)[NH2:2]>>CC(C)OC([CH:1](C)C)=[NH:2]
broken N2–H3; formed C1–H3
Ea = 61 ± 1 kcal/mol; ΔE = -13 ± 1 kcal/mol

C[C:1](C)=C(N)[O:2][CH:3](C)C>>C[C:1](C)(C(N)=[O:2])[CH:3](C)C
broken O2–C3; formed C1–C3
Ea = 69 ± 2 kcal/mol; ΔE = -30 ± 1 kcal/mol